Computed reactant, transition state and product (electronic energies, gas phase; machine-learned potential, ±0.7 kcal/mol)

C=NN1OC1N(F)C=C=O → C=[N+]=[N-].O=C=CN(F)C=O (retro-[2+1] cycloaddition)

Start (Å)
C -2.5 1.5 -0.8
N -1.4 1.4 -1.3
N -0.2 1.4 -0.6
O -0.4 0.8 0.8
C 0.2 0.1 -0.2
N 1.6 -0.0 -0.1
F 2.0 -0.6 -1.4
C 2.0 -0.9 1.0
C 1.2 -1.9 1.3
O 0.5 -2.8 1.6
H -3.4 1.5 -1.4
H -2.6 1.5 0.3
H -0.3 -0.7 -0.7
H 3.0 -0.8 1.4

Saddle point (Å), 3.0 kcal/mol above the start
C -2.5 1.4 -1.0
N -1.3 1.5 -1.3
N -0.2 1.5 -0.7
O -0.4 0.6 1.1
C 0.1 0.2 -0.0
N 1.6 0.0 -0.0
F 1.8 -0.6 -1.3
C 2.1 -0.9 0.9
C 1.2 -1.8 1.5
O 0.5 -2.6 1.9
H -3.2 1.4 -1.8
H -2.8 1.2 0.0
H -0.4 -0.6 -0.6
H 3.1 -0.9 1.3

Product (Å), -39.0 kcal/mol from the start
C -2.5 1.6 -1.2
N -1.4 2.2 -1.4
N -0.4 2.7 -1.5
O -0.4 0.2 0.8
C 0.2 -0.2 -0.1
N 1.5 -0.7 0.0
F 1.8 -1.6 -1.1
C 2.0 -1.2 1.2
C 1.2 -1.8 2.1
O 0.5 -2.3 2.9
H -3.2 1.7 -2.0
H -2.6 1.1 -0.2
H -0.1 -0.3 -1.1
H 3.1 -1.0 1.5

Changing bonds at start, saddle and product (Å; atoms numbered as listed): N3–O4 1.58, 1.98, 3.43; N3–C5 1.42, 1.52, 3.35


COC(C)COB(C)O → C/C=C\OB(C)O.CO (loss of methanol)

Start (Å)
C 1.7 0.3 2.2
O 0.8 0.8 1.2
C -0.5 0.2 1.3
C -1.5 1.2 0.8
C -0.5 -1.1 0.5
O -0.7 -0.9 -0.9
B 0.2 -0.5 -1.8
C -0.1 -0.6 -3.3
O 1.4 0.2 -1.4
H 2.6 0.8 2.0
H 1.8 -0.8 2.1
H 1.3 0.5 3.2
H -0.7 -0.0 2.3
H -1.5 2.1 1.4
H -2.5 0.8 0.7
H -1.2 1.6 -0.3
H -1.4 -1.7 0.8
H 0.4 -1.6 0.7
H -0.5 -1.6 -3.6
H 0.9 -0.5 -3.9
H -0.7 0.1 -3.7
H 1.3 0.4 -0.4

Saddle point (Å), 72.5 kcal/mol above the start
C 1.5 1.1 2.6
O 0.9 1.1 1.3
C -0.7 0.3 1.2
C -1.6 1.4 0.6
C -0.2 -0.8 0.4
O -0.6 -0.7 -1.0
B 0.2 -1.1 -2.0
C -0.3 -1.1 -3.5
O 1.5 -1.6 -1.7
H 2.5 1.4 2.6
H 1.4 0.1 3.1
H 0.9 1.8 3.3
H -0.8 0.0 2.2
H -1.6 2.2 1.3
H -2.6 0.9 0.5
H -1.2 1.7 -0.3
H -0.3 -1.8 0.8
H 1.0 0.1 0.8
H -0.7 -2.1 -3.7
H 0.5 -1.0 -4.2
H -1.0 -0.4 -3.6
H 1.7 -1.5 -0.7

Product (Å), 9.6 kcal/mol from the start
C 2.4 0.3 2.3
O 1.7 0.8 1.2
C -1.6 -0.0 1.1
C -2.5 1.0 0.6
C -0.8 -0.7 0.3
O -0.8 -0.6 -1.1
B 0.3 -0.6 -1.8
C 0.1 -0.8 -3.4
O 1.6 -0.5 -1.3
H 3.4 0.3 2.1
H 2.1 -0.7 2.6
H 2.2 1.0 3.2
H -1.6 -0.3 2.1
H -2.3 2.0 1.1
H -3.6 0.8 0.9
H -2.5 1.2 -0.4
H -0.2 -1.5 0.7
H 0.7 0.8 1.4
H -0.3 -1.8 -3.6
H 1.1 -0.8 -3.9
H -0.5 -0.0 -3.8
H 1.6 -0.1 -0.4

Bond lengths, start to saddle to product (Å; atoms in order): O2–C3 1.43, 1.80, 3.37; C5–H18 1.09, 1.52, 2.40; O2–H18 2.57, 1.18, 0.96